Isomers by computed energy, kcal/mol (gas phase, electronic energies; best shapes found; machine-learned potential, ±0.8 kcal/mol)

isomer,energy
CC(=O)CN/C=C\C(F)=N\O,0
C[C@@]1(O)CNC=C[C@@]1(F)N=O,12
CN/C=C\C(F)(N=O)C(C)=O,26
C[C@]12CNC[C@H](O1)[C@@]2(F)N=O,37

isomer,energy
C=C=N/C=C(\C)CC=C,0
C=CCC(=C)C1N=C1C,9
C=CC[C@@]1(C)[C@@H]2C(=C)N21,28